Computed reactions, easiest found (gas phase, electronic energies; reactants and products apart; closed-shell steps only)

Start: C=CN(C)O.N=C(F)N=C=S

| product | reaction energy (kJ/mol) | barrier (kJ/mol) |
|---|---|---|
| C=CN(C)OC(=S)/N=C(\N)F | -90 ± 3 | 64 ± 3 |
| C=CN(C)OC(N)(F)N=C=S | -81 ± 3 | 137 ± 9 |
| CN(O)C1CNC(F)=NC1=S | -113 ± 3 | 148 ± 3 |
| C=C(C(=S)/N=C(\N)F)N(C)O | -89 ± 3 | 189 ± 3 |


Start: CC(C)[C@@]1(C)OC[C@H]2C[C@]21C

| product | reaction energy (kJ/mol) | barrier (kJ/mol) |
|---|---|---|
| C/C(CCC=O)=C(\C)C(C)C | -5 ± 2 | 313 ± 2 |
| C=C1[C@H](C)CO[C@]1(C)C(C)C | -18 ± 2 | 331 ± 9 |
| C=C1CCCOC1(C)C(C)C | -16 ± 2 | 355 ± 9 |
| CC(C)C1(C)OC=CC1(C)C | -24 ± 2 | 359 ± 2 |
| CC1=C[C@@H]1CO[C@H](C)C(C)C | 188 ± 2 | 493 ± 2 |


Start: CC(Cl)CCP.CC/C=C(/Cl)Br

| product | reaction energy (kJ/mol) | barrier (kJ/mol) |
|---|---|---|
| CC[C-]([Cl+][C@@H](C)CCP)[C@H](Cl)Br | 245 ± 4 | 295 ± 4 |
| CC[C@@H]([C@@H](Cl)Br)[C@@](C)(Cl)CCP | -89 ± 4 | 364 ± 4 |
| CCC[C@@](Cl)(Br)[C@@](C)(Cl)CCP | -97 ± 4 | 381 ± 4 |
| CC[C@@H]([C@H](CP)[C@@H](C)Cl)[C@H](Cl)Br | -78 ± 4 | 389 ± 4 |


Start: C#CC(=O)C(C)N

| product | reaction energy (kJ/mol) | barrier (kJ/mol) |
|---|---|---|
| C=C=C=O.CC=N | 103 ± 2 | 210 ± 2 |
| C=C=C=O.C=CN | 116 ± 2 | 230 ± 2 |
| C#C/C(O)=C(/C)N | 13 ± 2 | 298 ± 2 |
| CC1NC=CC1=O | -164 ± 2 | 335 ± 9 |
| CC1NC=C=C1O | 62 ± 2 | 376 ± 2 |


Start: NC1OSCCS1

| product | reaction energy (kJ/mol) | barrier (kJ/mol) |
|---|---|---|
| C1CSS1.NC=O | -13 ± 2 | 198 ± 9 |
| N=COSCCS | 38 ± 2 | 200 ± 2 |
| NC(O)SCC=S | 2 ± 2 | 282 ± 2 |
| NC=O.S=CCS | -1 ± 2 | 303 ± 2 |
| C[C@@H]1SO[C@@H](N)S1 | -10 ± 2 | 364 ± 2 |


Start: C=C=N/N=C(\C)C=N

| product | reaction energy (kJ/mol) | barrier (kJ/mol) |
|---|---|---|
| C=C/N=N\C(=C)C=N | 43 ± 2 | 181 ± 2 |
| C=C=NNC1(C)C=N1 | 139 ± 2 | 236 ± 9 |
| C=C(C=N)[N-][N+]#CC | 66 ± 2 | 270 ± 2 |